Substituent effects on [R]CC[N+](C)(C)[O-] ([1,2] shift of a group), computed (gas phase, no zero-point energy; closed-shell steps only; lowest routes found)

R = 2-oxopropyl: CC(=O)CCC[N+](C)(C)[O-] → CC(=O)CCCON(C)C

| R | barrier (kJ/mol) | reaction energy (kJ/mol) |
|---|---|---|
| bromo | 234 ± 2 | -44 ± 2 |
| chloro | 238 ± 2 | -42 ± 2 |
| chloromethyl | 247 ± 2 | -44 ± 2 |
| fluoro | 248 ± 2 | -37 ± 2 |
| acetoxy | 248 ± 3 | -40 ± 3 |
| amino | 248 ± 2 | -41 ± 2 |
| formyl | 253 ± 2 | -40 ± 2 |
| aminomethyl | 254 ± 2 | -44 ± 2 |
| trimethylsilyl | 255 ± 3 | -35 ± 3 |
| ethyl | 255 ± 2 | -43 ± 2 |
| H | 255 ± 2 | -42 ± 2 |
| tert-butyl | 257 ± 3 | -41 ± 3 |
| propargyl | 257 ± 3 | -40 ± 3 |
| 2-oxopropyl | 257 ± 3 | -41 ± 3 |
| 4-pyridyl | 257 ± 4 | -44 ± 4 |
| methyl | 257 ± 2 | -43 ± 2 |
| cyano | 257 ± 2 | -41 ± 2 |
| methoxymethyl | 258 ± 3 | -40 ± 3 |
| methoxy | 259 ± 2 | -35 ± 2 |
| isopropyl | 259 ± 3 | -41 ± 3 |
| cyanomethyl | 259 ± 3 | -40 ± 3 |
| 4-chlorophenyl | 259 ± 4 | -44 ± 4 |
| allyl | 259 ± 3 | -42 ± 3 |
| carboxymethyl | 261 ± 3 | -41 ± 3 |
| trifluoromethyl | 262 ± 3 | -45 ± 3 |
| carboxy | 264 ± 3 | -43 ± 3 |
| acetyl | 270 ± 3 | -36 ± 3 |
| hydroxy | 276 ± 2 | -23 ± 2 |